Loss of nitrogen, calculated barrier (gas phase, electronic energies; from a machine-learned potential)

barrier in kJ/mol
CNC(O)(N=N)/C(N)=C/N>>CN/C(O)=C(/N)CN.N#N  73 ± 3
N=NC(=C=NO)SN>>N#N.NSC#CNO  74 ± 2
N=NC(=C=NO)SN>>N#N.N[SH+]C#C[N-]O  113 ± 2
N=NCCOC=O>>CCOC=O.N#N  224 ± 9